Easiest reactions found, calculated (gas phase, electronic energies; reactants and products apart; ±0.6 kcal/mol)

**CC(C)(Br)OCCCl**
1. Br.C=C(C)OCCCl; activation energy 32.3 kcal/mol, energy change 21.2 kcal/mol
2. C=COC(C)(C)Br.Cl; activation energy 65.9 kcal/mol, energy change 17.0 kcal/mol
3. CC(CBr)OCCCl; activation energy 66.8 kcal/mol, energy change 6.3 kcal/mol
4. CC(Cl)OC(C)(C)Br; activation energy 70.4 kcal/mol, energy change -4.9 kcal/mol
5. C=C(C)Br.OCCCl; activation energy 74.0 kcal/mol, energy change 21.3 kcal/mol

* * *

**CC1=CSC(N)=C1.N=C1NOS1**
1. CC1=CSC(N)(NC2=NOS2)C1; activation energy 23.9 kcal/mol, energy change -17.5 kcal/mol
2. CC1=CSC(=N)[C@H]1[C@]1(N)NOS1; activation energy 29.6 kcal/mol, energy change -7.2 kcal/mol